Lowest calculated barriers found (electronic energies, gas phase)

Reactant: CC(=O)/C=C(\O)S(C)=O
Product: C/C(O)=C/C(=O)S(C)=O
Reaction energy: -3.0 ± 0.6 kcal/mol
Barrier: 2.8 ± 0.6 kcal/mol

Reactant: CC(=O)/C=C(\O)S(C)=O
Product: C/[S+]=C(\O)C([O-])C(C)=O
Reaction energy: +25.3 ± 0.6 kcal/mol
Barrier: 85.2 ± 0.7 kcal/mol

Reactant: O=C(/C=C\O)CC1CC1
Product: O=C/C=C(\O)CC1CC1
Reaction energy: +0.2 ± 0.4 kcal/mol
Barrier: 4.4 ± 0.4 kcal/mol

Reactant: O=C(/C=C\O)CC1CC1
Product: C/C=C/CC(=O)/C=C\O
Reaction energy: -7.9 ± 0.4 kcal/mol
Barrier: 72.7 ± 2.0 kcal/mol

Reactant: O=C(/C=C\O)CC1CC1
Product: CC/C=C/C(=O)/C=C\O
Reaction energy: -10.0 ± 0.4 kcal/mol
Barrier: 76.4 ± 2.0 kcal/mol

Reactant: O=C(/C=C\O)CC1CC1
Product: C=CCCC(=O)/C=C\O
Reaction energy: -6.1 ± 0.4 kcal/mol
Barrier: 79.1 ± 2.0 kcal/mol